Easiest reactions found, calculated (electronic energies, gas phase; reactants and products apart; closed-shell steps only)

From C/C=C\SC

| product | barrier (kcal/mol) | reaction energy (kcal/mol) | kind |
|---|---|---|---|
| CC(C)C=S | 67.6 ± 2.0 | -2.2 ± 0.3 | [1,3] shift of a group |
| C.C=CC=S | 69.8 ± 0.4 | 16.2 ± 0.4 | loss of methane |
| [CH2-]/[S+]=C/CC | 83.3 ± 2.0 | 35.6 ± 0.3 | [1,4] hydrogen shift |
| C=C(C)SC | 118.9 ± 0.4 | -2.4 ± 0.3 |  |

* * *

From C/C=C\c1ccc([N+](=O)[O-])cc1.O=[N+]([O-])O

| product | barrier (kcal/mol) | reaction energy (kcal/mol) | kind |
|---|---|---|---|
| C[C@@H]1ON(O)O[C@@H]1c1ccc([N+](=O)[O-])cc1 | 31.4 ± 1.1 | -9.8 ± 1.1 | [3+2] cycloaddition |
| C/C=C\C1=C[C@@H]2ON(O)O[C@]2([N+](=O)[O-])C=C1 | 49.8 ± 1.1 | 24.5 ± 1.1 | [3+2] cycloaddition |

* * *

From C=CC(=C)C.C=CC(=C)C

| product | barrier (kcal/mol) | reaction energy (kcal/mol) | kind |
|---|---|---|---|
| C=C(C)C1CCC=C(C)C1 | 21.3 ± 0.4 | -39.8 ± 0.4 | [4+2] cycloaddition |
| C=C(C)C1CC=C(C)CC1 | 23.9 ± 0.4 | -39.7 ± 0.4 | [4+2] cycloaddition |
| C=CC1(C)CCC=C(C)C1 | 25.6 ± 0.4 | -38.9 ± 0.4 | [4+2] cycloaddition |
| C=CC(=C)CC(C)C(=C)C | 39.5 ± 0.4 | -19.4 ± 0.4 | addition |

* * *

From C=C/C=C\CC(C)=O.c1ccncc1

| product | barrier (kcal/mol) | reaction energy (kcal/mol) | kind |
|---|---|---|---|
| CC(=O)C/C=C\[C@@H]1C[C@H]2C=C[C@@H]1C=N2 | 28.3 ± 1.1 | -2.4 ± 1.0 | [4+2] cycloaddition |